Computed barriers and reaction energies (electronic energies, gas phase; reactants and products apart; closed-shell steps only; from a machine-learned potential)

reactant: CC(C)/C(C(C)(N)[SiH3])=[C:1](/[OH:2])[Cl:3]
product: CC(C)C(C(C)(N)[SiH3])=[C:1]=[O:2].[ClH:3]
bonds: broken C1–Cl3, O2–H4; formed Cl3–H4
reaction energy: 4.5 ± 0.8 kcal/mol
barrier: 43.0 ± 0.8 kcal/mol

reactant: CC(C)/C(=C(/O)Cl)[C:1]([SiH3])([CH3:2])[NH2:3]
product: CC(C)/C(=C(/O)Cl)[C:1]([SiH3])=[NH:3].[CH4:2]
bonds: broken C1–C2, N3–H4; formed C2–H4
reaction energy: 6.6 ± 0.8 kcal/mol
barrier: 69.3 ± 2.1 kcal/mol

reactant: O[SiH:1](F)C1=[N:2]CCC1
product: O/[Si:1](F)=C1\CCC[NH:2]1
bonds: broken Si1–H3; formed N2–H3
reaction energy: 36.3 ± 0.6 kcal/mol
barrier: 58.9 ± 0.6 kcal/mol

reactant: O[SiH](F)C1=N[CH2:1]C[CH2:2]1
product: O[SiH](F)C1=[CH:2]C[CH:1]=N1.[H:3][H:4]
bonds: broken C1–H3, C2–H4; formed H3–H4
reaction energy: 31.9 ± 0.6 kcal/mol
barrier: 66.7 ± 0.6 kcal/mol

reactant: O[SiH](F)C1=[N:1][CH2:2]CC1
product: O[SiH](F)C1=[NH+:1][CH-:2]CC1
bonds: broken C2–H3; formed N1–H3
reaction energy: 30.3 ± 0.6 kcal/mol
barrier: 72.6 ± 0.6 kcal/mol

reactant: O[SiH:1](F)[C:2]1=[N:3]CC[CH2:4]1
product: O[SiH:1](F)[N:3]1CC[CH:4]=[CH:2]1
bonds: broken Si1–C2, C4–H5; formed Si1–N3, C2–H5
reaction energy: -9.8 ± 0.6 kcal/mol
barrier: 79.2 ± 2.1 kcal/mol

reactant: O[SiH](F)C1=N[CH2:1][CH2:2][CH2:3]1
product: O[SiH](F)/C(N=[CH2:1])=[CH:3]/[CH3:2]
bonds: broken C1–C2, C3–H4; formed C2–H4
reaction energy: 19.8 ± 0.6 kcal/mol
barrier: 89.5 ± 0.6 kcal/mol

reactant: O[SiH](F)C1=N[CH2:1][CH2:2][CH2:3]1
product: O[SiH](F)C(/N=[CH:1]\[CH3:2])=[CH2:3]
bonds: broken C1–H4, C2–C3; formed C2–H4
reaction energy: 17.6 ± 0.6 kcal/mol
barrier: 91.2 ± 0.6 kcal/mol

reactant: ClC1=[CH:3][C:4]12C[S:5]2.O=C1C[CH:1]=[C:2]1S
product: O=C1C[C@@H:1]2[C@@:2]1(S)[C@H:3]1C(Cl)=[C:4]1C[S:5]2
bonds: broken C4–S5; formed C1–S5, C2–C3
reaction energy: -44.3 ± 0.8 kcal/mol
barrier: 18.4 ± 0.9 kcal/mol

reactant: Cl[C:3]1=[CH:4]C12CS2.O=C1C[CH:1]=C1[SH:2]
product: O=C1C[C@H:1]([C@H:4]2[C@@]3(CS3)[C@@H:3]2Cl)C1=[S:2]
bonds: broken S2–H5; formed C1–C4, H5–C3
reaction energy: -46.2 ± 0.8 kcal/mol
barrier: 18.4 ± 0.8 kcal/mol

reactant: Cl[C:3]1=[CH:4]C12CS2.O=C1[CH2:1]C=[C:2]1S
product: O=C1[CH:1]=C[C@:2]1(S)[C@H:4]1[C@@]2(CS2)[C@@H:3]1Cl
bonds: broken C1–H5; formed C2–C4, H5–C3
reaction energy: -45.7 ± 0.8 kcal/mol
barrier: 26.3 ± 0.8 kcal/mol

reactant: Cl[C:3]1=[CH:4]C12CS2.O=C1[CH2:1]C=[C:2]1S
product: O=C1[CH:1]=C[C@:2]1(S)[C@:3]1(Cl)[C@]2(CS2)[CH2:4]1
bonds: broken C1–H5; formed C2–C3, H5–C4
reaction energy: -46.9 ± 0.8 kcal/mol
barrier: 29.5 ± 0.8 kcal/mol

reactant: O/N=C(/C(S)S)N1[NH:1][O:2]1
product: O/N=C(/C(S)S)[N+](=[NH:1])[O-:2]
bonds: broken N1–O2
reaction energy: -45.5 ± 0.6 kcal/mol
barrier: 26.5 ± 2.1 kcal/mol

reactant: O/[N:1]=[C:2](/C(S)[SH:3])N1NO1
product: O[NH:1][C@@:2]1(N2NO2)[C@@H](S)[S:3]1
bonds: broken S3–H4; formed N1–H4, C2–S3
reaction energy: 4.6 ± 0.6 kcal/mol
barrier: 35.7 ± 0.6 kcal/mol

reactant: SC(S)/C(=N/[OH:1])[N:2]1N[O:3]1
product: SC(S)/C(N=[O:1])=[N:2]\N[OH:3]
bonds: broken O1–H4, N2–O3; formed O3–H4
reaction energy: -31.1 ± 0.6 kcal/mol
barrier: 39.1 ± 0.6 kcal/mol

reactant: O/N=C(\N1NO1)[CH:1]([SH:2])[SH:3]
product: O/N=C(\N1NO1)[CH:1]=[S:2].[SH2:3]
bonds: broken C1–S3, S2–H4; formed S3–H4
reaction energy: 15.0 ± 0.7 kcal/mol
barrier: 50.3 ± 0.6 kcal/mol

reactant: S[CH:2](/C(=N/[OH:1])N1NO1)[SH:3]
product: S/[CH:2]=C(\N=[O:1])N1NO1.[SH2:3]
bonds: broken O1–H4, C2–S3; formed S3–H4
reaction energy: 28.1 ± 0.6 kcal/mol
barrier: 60.9 ± 2.1 kcal/mol